Easiest reactions found, calculated (electronic energies, gas phase; relative to separate molecules; products apart, ions in contact; closed-shell steps only; from a machine-learned potential)

product, barrier, reaction energy (kcal/mol)

From C=C=C(C=C)/C=C/CN
C#CC(=C\C)/C=C/CN	45.9 ± 0.6	-3.9 ± 0.6  ([1,5] hydrogen shift)
From C=C1[C@@H]2[C@@H](N)[C@]12C
C=C=C(C)/C=C\N	48.6 ± 2.1	-24.2 ± 0.5
C=C1CC(N)=C1C	57.8 ± 2.1	-32.2 ± 0.5
C#C[C@H]1[C@H](C)[C@@H]1N	76.8 ± 2.1	-9.2 ± 0.5
From CSSCO.N[C@@H]1C(=O)[C@H]1N
C=O.CS[S-].N[C@@H]1C(=O)[C@H]1[NH3+]	24.0 ± 0.8	+20.2 ± 0.8  (loss of formaldehyde)
CSSCOC1(O)[C@@H](N)[C@@H]1N	27.5 ± 0.8	-25.0 ± 0.8  (addition)
From BO.COC(=O)COC(C)=O
COC(=O)COC(C)OBO	14.8 ± 0.8	-33.6 ± 0.8  (addition)
BOC(C)(O)OCC(=O)OC	39.0 ± 0.8	+5.6 ± 0.8  (addition)
C/[O+]=C1/COC(C)(O)O[BH2-]O1	41.6 ± 0.8	+1.1 ± 0.8
BOC(=O)COC(C)=O.CO	46.2 ± 0.8	+11.9 ± 0.8
CC(=O)OBO.COC(C)=O	63.5 ± 0.8	-50.1 ± 0.8
C.CC(=O)OCC(=O)OBO	63.6 ± 0.8	-50.0 ± 0.8
From C=CO.COC(=O)CCC#N
COC(O)(CC=O)CCC#N	27.3 ± 0.8	-6.5 ± 0.8  (addition)
COC(=O)CC/C=N/CC=O	46.1 ± 0.8	-6.5 ± 0.8  (addition)
COC(CCC#N)OCC=O	68.6 ± 0.8	+9.3 ± 0.8  (addition)
COC(=O)CCCC(O)C#N	78.7 ± 2.1	-23.1 ± 0.8
COC(=O)CC(C#N)CCO	82.7 ± 0.8	-19.4 ± 0.8  (addition)
From CC(=O)CC(=O)OCc1ccc(F)cc1
C=C1C=CC(F)=CC1OC(=O)CC(C)=O	55.6 ± 1.1	+29.6 ± 1.1  ([3,3] sigmatropic shift)
C/C(O)=C/C(=O)OCc1ccc(F)cc1	64.2 ± 1.1	-3.5 ± 1.1
From CCCC(CN)(CF)N(C)C
CCC/C(=C/N)CF.CNC	65.3 ± 0.8	+11.0 ± 0.8  (loss of dimethylamine)
CC/C=C(\CN)CF.CNC	73.0 ± 0.8	+16.4 ± 0.8  (loss of dimethylamine)
C=N.CCCC(CF)N(C)C	97.5 ± 0.8	+20.6 ± 0.8
From CCC(C)(OC)[SiH2]N
CC[C@@H](C)[Si@H](N)OC	43.7 ± 0.6	-44.3 ± 0.6
CC[C@@H](C)[Si@@H](N)OC	44.7 ± 0.6	-44.1 ± 0.6
C/C=C(/C)[SiH2]N.CO	54.7 ± 0.6	+11.9 ± 0.6  (loss of methanol)
C/C=C(\C)[SiH2]N.CO	55.0 ± 0.6	+10.4 ± 0.6  (loss of methanol)
CC/C(C)=[SiH]\N.CO	66.1 ± 0.6	+33.1 ± 0.6  (loss of methanol)
CCC(C)(O)[SiH2]NC	91.4 ± 0.6	-2.2 ± 0.6